Calculated reactions (gas phase, no zero-point energy; relative to separate molecules; ±2 kJ/mol)

Br.CC(=O)CCCl
→ CC(O)(Br)CCCl: barrier 81 kJ/mol  (addition)
→ CC(=O)Br.CCCl: barrier 213 kJ/mol
→ C.O=C(Br)CCCl: barrier 219 kJ/mol